Calculated reaction energies (gas phase, no zero-point energy; reactants and products apart; machine-learned potential)

{
  "reactant": "C=CN(N)CCl.CC(=C=S)N=O",
  "reactions_kj_mol": [
    {
      "product": "CC1=[N+]([O-])C(N(N)CCl)CC1=S",
      "reaction_energy": -240,
      "error": 4,
      "type": "[3+2] cycloaddition"
    }
  ]
}


{
  "reactant": "C=C(C#CS)C1CO1",
  "reactions_kj_mol": [
    {
      "product": "C=C(C=C=S)C1CO1",
      "reaction_energy": -59,
      "error": 2
    },
    {
      "product": "C=C(C#CS)CC=O",
      "reaction_energy": -89,
      "error": 2
    },
    {
      "product": "C=C=C=C(S)CC=O",
      "reaction_energy": -60,
      "error": 2
    },
    {
      "product": "C=C(C#CS)C(C)=O",
      "reaction_energy": -121,
      "error": 2
    },
    {
      "product": "C/C(C#CS)=C\\C=O",
      "reaction_energy": -108,
      "error": 2
    }
  ]
}


{
  "reactant": "C=NC(C)C=O.NN=C=C=O",
  "reactions_kj_mol": [
    {
      "product": "C=N/C(C)=C/O.N=NC=C=O",
      "reaction_energy": -38,
      "error": 3
    }
  ]
}


{
  "reactant": "C/C(N=O)=C(/CN)N=O",
  "reactions_kj_mol": [
    {
      "product": "C=C(N=O)/C(CN)=N\\O",
      "reaction_energy": -38,
      "error": 9,
      "type": "[1,5] hydrogen shift"
    },
    {
      "product": "C/C(=N/O)C1(N=O)CN1",
      "reaction_energy": -18,
      "error": 9
    },
    {
      "product": "C[C@@H](N=O)[C@]1(N=O)CN1",
      "reaction_energy": 51,
      "error": 9
    }
  ]
}